Calculated relative energies of isomers, kcal/mol (gas phase, no zero-point energy; best shapes found; from a machine-learned potential, ±0.6 kcal/mol)

| isomer | energy |
|---|---|
| CC1=CCC(F)C1=S | 0.0 |
| CC1=CCC(F)=C1S | 5.3 |
| CC1=C(S)C(F)C=C1 | 7.6 |
| C/C=C/CC(F)=C=S | 37.1 |

---

| isomer | energy |
|---|---|
| CC(=O)[C@](N)(Br)[C@@H](C)S | 0.0 |
| C[C@H]1S[C@@](C)(O)[C@]1(N)Br | 5.4 |
| C[C@@H](S)C(=N)[C@](C)(O)Br | 12.7 |
| C=C(O)[C@](N)(Br)[C@@H](C)S | 14.1 |

---

| isomer | energy |
|---|---|
| C/[SiH]=C1\C=CCCP1 | 0.0 |
| C[SiH2]C1=C2CCCP21 | 9.6 |
| C[SiH2]C1=C=CCCP1 | 16.5 |
| C[SiH2]C1C2=CCCP21 | 17.8 |
| C[SiH2]C=C=CCC=P | 21.5 |

---

| isomer | energy |
|---|---|
| CSC(C)(C=N)ON | 0.0 |
| CS[C@]1(C)ON[C@@H]1N | 3.0 |
| CS[C@]1(C)ON[C@H]1N | 3.3 |